Lowest calculated barriers found (electronic energies, gas phase; relative to the pair in contact; products in contact; ±0.8 kcal/mol)

product, barrier, reaction energy (kcal/mol)

Start: C=C[O-].CC#CCOS(C)(=O)=O
C=CO.C=S(=O)([O-])OCC#CC	11.9	8.8
C=COC.CC#CCOS(=O)[O-]	27.6	-9.8

Start: CS(=O)(=O)OCC1CCC1.[NH2-]
C=C1CCC1.CS(=O)(=O)[O-].N	3.8	-63.3
CS(=O)(=O)O[CH-]C1CCC1.N	7.7	-6.3
[CH2-]CC(CN)COS(C)(=O)=O	65.6	-8.2

Start: CS(=O)(=O)OCO.[N-]=[N+]=[N-]
C=O.CS(=O)(=O)[O-].[N-]=[N+]=N	6.5	-3.8
CS1([O-])(OCO)=NN=NO1	75.3	59.1

Start: CC(=O)COS(C)(=O)=O.[BH4-]
B.CC(C)=O.CS(=O)(=O)[O-]	17.6	-23.0
B.C.CC(=O)COS(=O)[O-]	38.8	3.1
CC(=O)CO.[BH3-]S(C)(=O)=O	68.0	-27.8

Start: C=CCOS(C)(=O)=O.[Br-]
C=CCBr.CS(=O)(=O)[O-]	30.3	1.8
C=CCOS(=O)[O-].CBr	39.4	25.2

Start: CS(=O)(=O)OCOC(F)(F)F.[Br-]
CS(=O)(=O)OCBr.[O-]C(F)(F)F	19.9	-0.4
CBr.O=S([O-])OCOC(F)(F)F	28.3	7.0
C=O.CS(=O)(=O)Br.[O-]C(F)(F)F	34.4	18.7
C=O.CS(=O)(=O)[O-].FC(F)(F)Br	62.4	23.9